[1,4] shift of a group: 5 computed examples (electronic energies, gas phase; closed-shell steps only; ±3 kJ/mol)

barrier, reaction energy in kJ/mol
C/C(N)=C(\O)SCN | C/C([NH2+]CN)=C(\O)[S-] | 136 | 42
CC(=N)C(=O)NOCN | CC(=N)/C(=[NH+]/[O-])OCN | 172 | 72
C[O+]([BH2-]C1CCO1)C(Br)=C=S | B[O+](C)/C(Br)=C(/[S-])C1CCO1 | 178 | 53
CS(=O)CC(C(=O)O)[N+](=O)[O-] | CS(=O)(=O)CC(N=O)C(=O)O | 241 | -81
CN(C)CC(C(=O)O)[N+](=O)[O-] | C[N+](C)([O-])CC(N=O)C(=O)O | 255 | 158